Easiest reactions found, calculated (electronic energies, gas phase; products apart; closed-shell steps only; machine-learned potential)

CC(C)(C)[C@H]1C(=O)NC(=O)[C@@H]1Cl
* CC(C)(C)[C@H]1C(=O)N=C(O)[C@@H]1Cl, ΔE 15.8 ± 0.8 kcal/mol   Ea = 55.1 ± 0.8 kcal/mol
* CC(C)(C)C1=CC(=O)NC1=O.Cl, ΔE 11.8 ± 0.8 kcal/mol   Ea = 60.1 ± 0.8 kcal/mol
* CC(C)(C)C1=C(O)NC(=O)C1Cl, ΔE 23.8 ± 0.8 kcal/mol   Ea = 81.4 ± 0.8 kcal/mol
* CC(C)(C)C(C(N)=O)C(Cl)=C=O, ΔE 38.9 ± 0.8 kcal/mol   Ea = 87.8 ± 0.8 kcal/mol
* CC(C)(C)CC(Cl)C(=O)N=C=O, ΔE 19.5 ± 0.8 kcal/mol   Ea = 108.8 ± 0.8 kcal/mol
* CC1(C)CNC(=O)[C@H](Cl)[C@@H]1C=O, ΔE 22.2 ± 0.8 kcal/mol   Ea = 111.4 ± 2.2 kcal/mol
* CC(C)(C)C(CCl)C(=O)N=C=O, ΔE 19.6 ± 0.8 kcal/mol   Ea = 111.7 ± 0.8 kcal/mol
O=C1NC(=O)[C@@H](Br)[C@H]1CF
* O=C1N=C(O)[C@@H](Br)[C@H]1CF, ΔE 15.5 ± 0.7 kcal/mol   Ea = 55.1 ± 0.7 kcal/mol
* O=C1N=C(O)[C@H](CF)[C@@H]1Br, ΔE 16.9 ± 0.7 kcal/mol   Ea = 55.4 ± 0.7 kcal/mol
* O=C1NC(O)=C(Br)C1CF, ΔE 20.9 ± 0.7 kcal/mol   Ea = 79.9 ± 0.7 kcal/mol
* O=C1NC(O)=C(CF)C1Br, ΔE 18.5 ± 0.7 kcal/mol   Ea = 81.1 ± 0.7 kcal/mol
* NC(=O)C(CF)C(Br)=C=O, ΔE 33.7 ± 0.7 kcal/mol   Ea = 81.9 ± 0.7 kcal/mol
* NC(=O)C(Br)C(=C=O)CF, ΔE 30.0 ± 0.7 kcal/mol   Ea = 85.0 ± 0.7 kcal/mol
* O=C(/C=C\F)N/C(O)=C/Br, ΔE 36.4 ± 0.7 kcal/mol   Ea = 93.3 ± 0.7 kcal/mol
CC[C@H]1C(=O)NC(=O)[C@@H]1CC#N
* CC[C@H]1C(O)=NC(=O)[C@@H]1CC#N, ΔE 15.8 ± 0.8 kcal/mol   Ea = 54.6 ± 0.9 kcal/mol
* CC[C@H]1C(=O)N=C(O)[C@@H]1CC#N, ΔE 17.3 ± 0.8 kcal/mol   Ea = 55.6 ± 0.8 kcal/mol
* CC[C@]12N[C]C[C@H]1C(=O)NC2=O, ΔE 35.7 ± 0.8 kcal/mol   Ea = 77.2 ± 0.8 kcal/mol
* CCC1=C(O)NC(=O)C1CC#N, ΔE 23.4 ± 0.8 kcal/mol   Ea = 81.5 ± 0.8 kcal/mol
* CCC(C(N)=O)C(=C=O)CC#N, ΔE 34.3 ± 0.8 kcal/mol   Ea = 90.3 ± 0.8 kcal/mol
* CCCC(CC#N)C(=O)N=C=O, ΔE 19.3 ± 0.8 kcal/mol   Ea = 109.7 ± 0.8 kcal/mol
* CCC(CCC#N)C(=O)N=C=O, ΔE 19.0 ± 0.8 kcal/mol   Ea = 110.9 ± 0.8 kcal/mol
O=C1NC(=O)[C@H](OC(F)(F)F)[C@H]1S
* O=C1N[C@]2(O)S[C@@H]2[C@H]1OC(F)(F)F, ΔE 21.1 ± 0.9 kcal/mol   Ea = 34.3 ± 0.9 kcal/mol
* O=C=NC(=O)C(CS)OC(F)(F)F, ΔE 14.5 ± 0.9 kcal/mol   Ea = 109.0 ± 0.9 kcal/mol
CO[C@H]1C(=O)NC(=O)[C@H]1CC#N
* CO[C@H]1C(=O)N=C(O)[C@H]1CC#N, ΔE 17.4 ± 0.8 kcal/mol   Ea = 55.5 ± 0.8 kcal/mol
* C=O.N#CCC1C=C(O)NC1=O, ΔE 31.3 ± 0.8 kcal/mol   Ea = 68.5 ± 0.9 kcal/mol
* COC(=C=O)C(CC#N)C(N)=O, ΔE 39.8 ± 0.8 kcal/mol   Ea = 86.0 ± 0.8 kcal/mol
* CO[C@H]1C(=O)NC(=O)[C@H]1C=C=N, ΔE 27.6 ± 0.8 kcal/mol   Ea = 95.3 ± 0.8 kcal/mol
* C=C1C(=O)NC(=O)C1OC.[C-]#[NH+], ΔE 45.2 ± 0.8 kcal/mol   Ea = 104.5 ± 0.8 kcal/mol
CP(C)[C@H]1C(=O)NC(=O)[C@@H]1CF
* CP(C)[C@H]1C(=O)N=C(O)[C@@H]1CF, ΔE 17.0 ± 0.8 kcal/mol   Ea = 55.3 ± 0.8 kcal/mol
* CP(C)CC(CF)C(=O)N=C=O, ΔE 21.5 ± 0.8 kcal/mol   Ea = 106.8 ± 0.8 kcal/mol
O=C1NC(=O)[C@@H](B(O)O)[C@H]1Cc1ccccc1
* O=C1N=C(O)[C@H](Cc2ccccc2)[C@@H]1B(O)O, ΔE 21.4 ± 1.2 kcal/mol   Ea = 62.7 ± 1.2 kcal/mol
CS[C@H]1C(=O)NC(=O)[C@H]1CCO
* CS[C@H]1C(O)=NC(=O)[C@H]1CCO, ΔE 17.5 ± 0.8 kcal/mol   Ea = 55.1 ± 0.8 kcal/mol
* CS[C@H]1C(=O)N=C(O)[C@H]1CCO, ΔE 17.0 ± 0.8 kcal/mol   Ea = 55.8 ± 0.8 kcal/mol
* CS[C@H]1C(=O)N[C@]2(O)OCC[C@@H]12, ΔE 22.4 ± 0.8 kcal/mol   Ea = 58.4 ± 0.9 kcal/mol
* C=S.O=C1NC(O)=CC1CCO, ΔE 48.5 ± 0.8 kcal/mol   Ea = 59.5 ± 0.8 kcal/mol
* C=C[C@@H]1C(=O)NC(=O)[C@@H]1SC.O, ΔE 14.7 ± 0.8 kcal/mol   Ea = 74.7 ± 0.8 kcal/mol
* C=O.CS[C@H]1C(=O)NC(=O)[C@H]1C, ΔE 19.2 ± 0.8 kcal/mol   Ea = 97.0 ± 0.9 kcal/mol
* CSC(CCCO)C(=O)N=C=O, ΔE 19.6 ± 0.8 kcal/mol   Ea = 107.2 ± 0.8 kcal/mol
C[Si](C)(C)[C@H]1C(=O)NC(=O)[C@@H]1CC#N
* C[Si](C)(C)[C@H]1C(O)=NC(=O)[C@@H]1CC#N, ΔE 15.9 ± 1.0 kcal/mol   Ea = 56.8 ± 1.0 kcal/mol
* C[Si](C)(C)CC(CC#N)C(=O)N=C=O, ΔE 23.1 ± 1.0 kcal/mol   Ea = 104.6 ± 1.0 kcal/mol
* C[Si](C)(C)C(CCC#N)C(=O)N=C=O, ΔE 19.6 ± 1.0 kcal/mol   Ea = 112.9 ± 1.0 kcal/mol
O=C(O)C[C@H]1C(=O)NC(=O)[C@H]1CCO
* C[C@H]1C(=O)NC(=O)[C@H]1CCO.O=C=O, ΔE -7.9 ± 1.0 kcal/mol   Ea = 77.0 ± 1.0 kcal/mol
CN(C)[C@H]1C(=O)NC(=O)[C@@H]1F
* CN(C)[C@H]1C(O)=NC(=O)[C@@H]1F, ΔE 16.2 ± 0.8 kcal/mol   Ea = 53.1 ± 0.8 kcal/mol
* CN(C)[C@H]1C(=O)N=C(O)[C@@H]1F, ΔE 15.4 ± 0.8 kcal/mol   Ea = 54.7 ± 0.8 kcal/mol
* C=NC.O=C1NC(O)=CC1F, ΔE 36.6 ± 0.8 kcal/mol   Ea = 69.6 ± 0.8 kcal/mol
* CN(C)C1C(=O)NC(O)=C1F, ΔE 25.6 ± 0.8 kcal/mol   Ea = 85.9 ± 0.8 kcal/mol
* CN(C)C(C(N)=O)C(F)=C=O, ΔE 36.9 ± 0.8 kcal/mol   Ea = 89.5 ± 0.8 kcal/mol
* CN1CC(=O)[C@H](F)[C@@H]1C(N)=O, ΔE 5.6 ± 0.8 kcal/mol   Ea = 93.2 ± 0.8 kcal/mol
* CN(C)[C@@H]1[C@@H](F)C(=O)N1C=O, ΔE 24.2 ± 0.8 kcal/mol   Ea = 104.1 ± 0.8 kcal/mol
* CN(C)CC(F)C(=O)N=C=O, ΔE 14.1 ± 0.8 kcal/mol   Ea = 109.0 ± 0.8 kcal/mol
* CN(C)C(CF)C(=O)N=C=O, ΔE 16.6 ± 0.8 kcal/mol   Ea = 112.0 ± 0.8 kcal/mol
NC(=O)[C@H]1C(=O)NC(=O)[C@H]1Br
* [NH2+]=C(O)[C@H]1C([O-])=NC(=O)[C@H]1Br, ΔE 42.9 ± 0.8 kcal/mol   Ea = 44.9 ± 0.8 kcal/mol
* N=C=O.O=C1NC(O)=CC1Br, ΔE 38.1 ± 0.8 kcal/mol   Ea = 50.5 ± 0.8 kcal/mol
* N=C(O)[C@H]1C(=O)NC(=O)[C@H]1Br, ΔE 13.5 ± 0.8 kcal/mol   Ea = 51.0 ± 0.8 kcal/mol
* NC(=O)[C@H]1C(O)=NC(=O)[C@H]1Br, ΔE 19.6 ± 0.8 kcal/mol   Ea = 56.5 ± 0.8 kcal/mol
* O=C1N[C@]2(O)NC(=O)[C@@H]2[C@@H]1Br, ΔE 28.2 ± 0.8 kcal/mol   Ea = 57.8 ± 0.8 kcal/mol
* O=C1N[C@@]2(O)NC(=O)[C@@H]1[C@@H]2Br, ΔE 21.7 ± 0.8 kcal/mol   Ea = 70.6 ± 0.8 kcal/mol
* N=C=O.O=C1CC(Br)C(=O)N1, ΔE 15.7 ± 0.8 kcal/mol   Ea = 79.5 ± 0.8 kcal/mol
* NC(=O)C1C(=O)NC(O)=C1Br, ΔE 20.4 ± 0.8 kcal/mol   Ea = 81.6 ± 0.8 kcal/mol
* NC(=O)CC(Br)C(=O)N=C=O, ΔE 15.0 ± 0.8 kcal/mol   Ea = 111.1 ± 0.8 kcal/mol